Isomers, calculated energies in kJ/mol (electronic energies, gas phase; best shapes found; from a machine-learned potential)

isomer,energy
C=C/N=C(/C=C)C(C)NC,0
C=C=C1N[C@H](C)N(C)[C@H]1C,6 ± 3
C=C1CC=[NH+][C-]1C(C)NC,34 ± 3
CNC(C)C#CCCC=N,39 ± 3
C=C=C(NC=C)C(C)NC,53 ± 3
C=CN1C(C)=C1C(C)NC,202 ± 3

---

isomer,energy
O=C(O)C1CC1,0
CCC(=O)C=O,40 ± 1
O=C1CCC1O,85 ± 1
OC1OC12CC2,218 ± 1
OC(O)C1=CC1,243 ± 1

---

isomer,energy
CCC1COS(N)=N1,0
CCC1CONSN1,65 ± 9
CC/C(CON)=N/S,86 ± 9
CCC(CON)N=S,167 ± 9

---

isomer,energy
Cc1ccon1,0
CN=C=CC=O,27 ± 2
CC1=NC1C=O,64 ± 2
O=C/C=C1/CN1,94 ± 2
CC1=C=CON1,255 ± 2

---

isomer,energy
C=CC=C=CC(=O)OC,0
C=CC#C/C=C(\O)OC,84 ± 2
COC1(O)C=C=C=CC1,257 ± 2

---

isomer,energy
CSC(=O)C(C)B(C)N,0
COC(=S)C(C)B(C)N,56 ± 3
CS/C(O)=C(\C)[B-](C)=[NH2+],69 ± 3
CS[C@]1(O)NB(C)[C@H]1C,121 ± 3
CS[C@]1(O)NB(C)[C@@H]1C,124 ± 3